Calculated barriers (gas phase, no zero-point energy; ±0.6 kcal/mol)

reaction, barrier (kcal/mol)
C#C/C=C(\C#CO)NO -> ONC1=C=C(O)C=C=C1 | 29.9